Loss of formaldehyde, calculated barrier and reaction energy (gas phase, no zero-point energy; products apart, ions in contact; closed-shell steps only; machine-learned potential, ±0.7 kcal/mol)

barrier, reaction energy in kcal/mol
- C=C=C(F)N(OC)C(C)N=C → C=C/C(F)=N/C(C)N=C.C=O: 28, -52
- CCP(CCl)N(C)CO → C=O.CCP(CCl)NC: 48, 21
- COC/[O+]=C(\Cl)CP(C)C → C/[O+]=C(/Cl)CP(C)C.C=O: 59, 8
- BN(C)[Si](C)(Br)CO → BN(C)[SiH](C)Br.C=O: 89, 24